Computed activation energies (gas phase, no zero-point energy; relative to separate molecules; machine-learned potential, ±0.7 kcal/mol)

BrC1=[CH:1]C[NH:2]1.CN(S)[C:3]#[N:4] → CN(S)[C:3]([CH:1]1C[N:2]=C1Br)=[NH:4] (addition): broken N2-H5; formed C1-C3, H5-N4; barrier 27 kcal/mol

BrC1=[CH:1]C[NH:2]1.CN(S)[C:3]#[N:4] → CN(S)/[CH:3]=[N:4]/[CH:1]1C[N:2]=C1Br (addition): broken N2-H5; formed C1-N4, H5-C3; barrier 36 kcal/mol

Br[C:1]1=CC[NH:2]1.CN(S)[C:3]#[N:4] → CN(S)[C:3]1=[N:4][C:1](Br)=CC[NH:2]1 (two become one): broken C1-N2; formed C1-N4, N2-C3; barrier 45 kcal/mol

Br[C:1]1=C[CH2:2]N1.CN(S)[C:3]#[N:4] → CN(S)/[CH:3]=[N:4]/[C:1]1(Br)C=[CH:2]N1 (addition): broken C2-H5; formed C1-N4, H5-C3; barrier 57 kcal/mol